Calculated reactions (gas phase, electronic energies; relative to separate molecules; closed-shell steps only)

reaction, barrier (kcal/mol)
O=C=C(CO)CCF -> C=C(CCF)C(=O)O | 45.2 ± 0.6
O=C=C(CO)CCF -> C=O.OC#CCCF | 52.2 ± 0.6
O=C=C(CO)CCF -> C=O.O=C=CCCF | 61.0 ± 0.6
O=C=C(CO)CCF -> C=CC(=C=O)CO.F | 62.2 ± 0.6
O=C=C(CO)CCF -> O=C[C@]1(CO)C[C@H]1F | 64.4 ± 2.1
O=C=C(CO)CCF -> O=C1OCC1CCF | 64.4 ± 0.6
O=C=C(CO)CCF -> OC1=C(CCF)CO1 | 71.5 ± 0.6
C1NC2=C(C2)O1.NC#CN=C=O -> N=C=C(N=C=O)[C@]12C[C@H]1OCN2 | -0.2 ± 0.9
C1NC2=C(C2)O1.NC#CN=C=O -> NC1=C=NC(=O)[C@]23C[C@]12OCN3 | 0.6 ± 0.9
O=C(O)C(=O)c1ccccc1 -> O=C(O)c1ccccc1.[C-]#[O+] | 63.2 ± 0.4
O=C(O)C(=O)c1ccccc1 -> O=C1OC2CC=CC=C2C1=O | 89.0 ± 0.5
C1=CCC=C1.C=C(C)C(C)=C=O -> CC1=C(C)C(=O)[C@H]2CC=C[C@H]2C1 | 21.5 ± 0.5
C1=CCC=C1.C=C(C)C(C)=C=O -> CC(=C=O)[C@]1(C)C[C@@H]2C=C[C@H]1C2 | 24.0 ± 0.5
C1=CCC=C1.C=C(C)C(C)=C=O -> CC1=C(C)C(=O)[C@H]2C=CC[C@H]2C1 | 24.3 ± 0.5
C1=CCC=C1.C=C(C)C(C)=C=O -> CC(=C=O)C(C)(C)C1C=CC=C1 | 31.4 ± 0.5
C1=CCC=C1.C=C(C)C(C)=C=O -> C=C(C)C(C)C(=O)C1C=CC=C1 | 34.1 ± 0.5
C1=CCC=C1.C=C(C)C(C)=C=O -> C=C(C)/C(C)=C(\O)C1C=CC=C1 | 36.3 ± 0.5
O=C=CCC1CO1 -> O=C1O[C@@H]2C[C@H]1C2 | 50.4 ± 2.0
O=C=CCC1CO1 -> O=C=CCCC=O | 60.9 ± 2.0
O=C=CCC1CO1 -> O=C=C/C=C/CO | 61.8 ± 0.3
O=C=CCC1CO1 -> CC(=O)CC=C=O | 62.4 ± 2.0
O=C=CCC1CO1 -> O=C=C/C=C\CO | 62.9 ± 0.3
O=C=CCC1CO1 -> O=C[C@H]1C[C@@]12CO2 | 68.1 ± 0.3
O=C=CCC1CO1 -> C=CC=C=O.C=O | 70.1 ± 0.3
O=C=CCC1CO1 -> C#CO.C=C1CO1 | 88.2 ± 0.3
O=C=CCC1CO1 -> OC#CCC1CO1 | 91.3 ± 0.3
CO.O=C=CCOC(F)(F)F -> CO/C(O)=C/COC(F)(F)F | 27.2 ± 0.8
CO.O=C=CCOC(F)(F)F -> COC(=O)CCOC(F)(F)F | 33.1 ± 0.8
CO.O=C=CCOC(F)(F)F -> O=CC(CO)COC(F)(F)F | 56.8 ± 0.8
CO.O=C=CCOC(F)(F)F -> CC(COC(F)(F)F)C(=O)O | 65.8 ± 0.8
C=[N+]=[N-].CC(C)CC=C=O -> CC(C)C/C=C1\CN=NO1 | 10.2 ± 0.7
C=[N+]=[N-].CC(C)CC=C=O -> CC(C)C/C=C(/[O-])C[N+]#N | 13.3 ± 0.7
C=[N+]=[N-].CC(C)CC=C=O -> CC(C)C/C=C1\N=NCO1 | 20.9 ± 0.8
C=[N+]=[N-].CC(C)CC=C=O -> CC(C)CC1CN=NC1=O | 27.6 ± 0.7
C=[N+]=[N-].CC(C)CC=C=O -> C=N/N=C\CC(C)C.[C-]#[O+] | 31.8 ± 0.7
C=[N+]=[N-].CC(C)CC=C=O -> C#[N+]/N=C(/[O-])CCC(C)C | 42.4 ± 0.7
C1=CCC=C1.O=C=CCC1CO1 -> O=C1[C@H]2C=C[C@H](C2)[C@H]1C[C@@H]1CO1 | 26.9 ± 0.5
C1=CCC=C1.O=C=CCC1CO1 -> O=C(CCC1CO1)C1C=CC=C1 | 31.7 ± 0.5
C1=CCC=C1.O=C=CCC1CO1 -> O=C=CC[C@H]1O[C@H]1[C@H]1C=CCC1 | 54.3 ± 0.5